Calculated reactions, lowest barriers found (gas phase, no zero-point energy; products apart; from a machine-learned potential, ±0.5 kcal/mol)

# C=CC#CP(N)O

| product | barrier (kcal/mol) | reaction energy (kcal/mol) | kind |
|---|---|---|---|
| C=CC#CP([NH3+])[O-] | 33.4 | 15.7 | [1,3] hydrogen shift |
| C#CC=C.NP=O | 49.7 | 9.7 |  |
| C=CC12[C-]=P1(O)[NH2+]2 | 52.1 | 45.3 |  |
| C=CC#CP=N.O | 57.3 | 39.4 | loss of water |
| C=C=[C-]C#P([NH3+])O | 57.5 | 54.6 | [1,5] hydrogen shift |
| C=C=C=C=PN.O | 67.0 | 49.1 | loss of water |
| NP=C=C=CCO | 69.7 | 30.3 | [1,5] shift of a group |